Calculated relative energies of isomers, kJ/mol (electronic energies, gas phase; best shapes found)

isomer,energy
CC=C=C(Br)C=N,0
C/C=C1/NC=C1Br,33 ± 2
CCC1=NC=C1Br,122 ± 2

isomer,energy
CC[C@@H]1ON(C)C[C@H]1[SiH3],0
CC[C@@H]1ON(C)C[C@@H]1[SiH3],7 ± 3
C/C=C/C([SiH3])CN(C)O,41 ± 3
CC[C@@H]1[SiH2][C@@H]1CN(C)O,90 ± 3

isomer,energy
S=c1cc[nH]s1,0
N=CC1SC1=S,93 ± 2
N=CC=C1SS1,95 ± 2
[S-]c1ccn[sH+]1,142 ± 2
[S-]C1=CCN=[S+]1,183 ± 9
SC1=C=CNS1,198 ± 2

isomer,energy
C=C(C)C(=O)/C=C/Br,0
C=C(C)C1=CC(Br)O1,95 ± 2
CC(C)=C1C=C(Br)O1,111 ± 2
CC1=C2O[C@@H](Br)[C@H]2C1,253 ± 2